Calculated barriers (gas phase, no zero-point energy)

# C#CC1=C(C)C(Cl)=C(N)C1

| product | barrier (kcal/mol) |
|---|---|
| C#CC1=CC(N)C(Cl)=C1C | 37 ± 1 |
| C#CC1C=C(N)C(Cl)=C1C | 38 ± 1 |
| C#CC1=C(C)[C@]2(Cl)N[C@@H]2C1 | 73 ± 2 |